Calculated reactions and barriers (electronic energies, gas phase; reactants and products apart; closed-shell steps only; ±0.6 kcal/mol)

NO[CH2:3]F.N[C:1]1=[CH:2]CNO1>>NO[C@H:3](F)[C@:1]1(N)ONC[CH2:2]1
broken C3-H4; formed C1-C3, C2-H4
activation energy 59 kcal/mol; ΔE -27 kcal/mol

---

C[C@@:2]1([CH2:3][SH:4])C(=[CH2:1])C[C@@H]1Cl>>C[C:2]1=C([CH3:1])CC1Cl.[CH2:3]=[S:4]
broken C2-C3, S4-H5; formed C1-H5
activation energy 42 kcal/mol; ΔE +26 kcal/mol

C=C1[C@@](C)(CS)[C@@H:2]([Cl:3])[CH2:1]1>>C=C1C(C)(CS)[CH:2]=[CH:1]1.[ClH:3]
broken C1-H4, C2-Cl3; formed Cl3-H4
activation energy 59 kcal/mol; ΔE +22 kcal/mol

C=C1C[C@H:1](Cl)[C@:2]1(C)[CH2:3][SH:4]>>C=C(C[CH2:1]Cl)/[C:2](C)=[CH:3]\[SH:4]
broken C1-C2, C3-H5, S4-H6; formed C1-H6, S4-H5
activation energy 71 kcal/mol; ΔE -3 kcal/mol